Calculated reactions, lowest barriers found (gas phase, no zero-point energy; machine-learned potential, ±0.6 kcal/mol)

CC(=S)C(=N)CCS
1. CC1(S)SCCC1=N; barrier 27.7 kcal/mol   ΔE = -12.9 kcal/mol
2. CC(=S)/C(N)=C/CS; barrier 67.8 kcal/mol   ΔE = -2.9 kcal/mol  ([1,3] hydrogen shift)